Calculated relative energies of isomers, kcal/mol (gas phase, electronic energies; best shapes found; ±0.9 kcal/mol)

| isomer | energy |
|---|---|
| CC(=O)CCN(C=O)C[Si](C)(C)C | 0.0 |
| C/C(O)=C/CN(C=O)C[Si](C)(C)C | 5.8 |
| C=C(O)CCN(C=O)C[Si](C)(C)C | 11.1 |